Calculated reaction path (gas phase, no zero-point energy; ±3 kJ/mol)

FCC1C=C1OC(F)(F)F → FC/C=C\[C]OC(F)(F)F (ring opening)

14
reactant, positions in Å
C 0.23 0.70 1.73
C -0.05 -0.31 0.97
C 0.77 0.71 0.28
O -0.62 -1.53 0.90
C -0.69 -2.05 -0.36
F 0.52 -2.20 -0.90
F -1.41 -1.29 -1.17
F -1.26 -3.23 -0.26
C 0.16 1.65 -0.72
F 0.32 1.13 -2.00
H 0.24 1.21 2.67
H 1.82 0.52 0.12
H -0.91 1.77 -0.54
H 0.66 2.62 -0.71

14
transition state, 126 kJ/mol above the reactant
C 0.14 0.58 1.43
C -0.46 -0.16 0.47
C 1.09 1.01 0.48
O -0.77 -1.44 0.76
C -1.32 -2.14 -0.28
F -0.48 -2.27 -1.29
F -2.43 -1.56 -0.73
F -1.62 -3.34 0.18
C 0.82 1.78 -0.77
F 1.34 1.12 -1.87
H 0.27 0.47 2.49
H 2.14 0.94 0.76
H -0.25 1.92 -0.91
H 1.34 2.74 -0.71

14
product, 42 kJ/mol relative to the reactant
C 0.79 -0.09 0.80
C -0.37 -0.44 0.01
C 1.56 0.93 0.38
O -1.06 -1.34 0.71
C -2.20 -1.81 0.08
F -1.91 -2.41 -1.05
F -3.06 -0.84 -0.14
F -2.75 -2.69 0.90
C 1.31 1.76 -0.83
F 2.53 2.14 -1.36
H 1.02 -0.62 1.72
H 2.43 1.22 0.96
H 0.74 1.21 -1.58
H 0.76 2.66 -0.57

Changing bonds at start, saddle and product (Å; atoms numbered as listed): C2-C3 1.48, 1.94, 2.40